[R]CN=C=S with water (addition): computed barriers for 11 substituents R (electronic energies, gas phase; relative to separate molecules; lowest routes found; ±0.6 kcal/mol)

R = 2-hydroxyethyl: O.OCCCN=C=S → OCCC/N=C(\O)S

barrier, reaction energy (kcal/mol)
R = 2-furyl, 38.6, -1.9
R = chloromethyl, 38.6, -1.1
R = acetoxy, 39.5, -6.4
R = methoxymethyl, 40.3, -3.9
R = methylthio, 42.9, -3.1
R = trifluoromethoxy, 43.0, -4.0
R = trimethylsilyl, 43.6, 2.6
R = 2-hydroxyethyl, 43.7, -1.7
R = isopropenyl, 43.9, -0.4
R = isopropyl, 44.4, 2.1
R = methoxy, 46.3, -4.3